Calculated reaction energies (electronic energies, gas phase; reactants and products apart; closed-shell steps only; machine-learned potential)

Reactant: CC[C@@](C=O)(CO)[C@H](C)F
Product: C=O.CC/C(=C/O)C(C)F
Reaction energy: +110 ± 3 kJ/mol

Reactant: CC[C@@](C=O)(CO)[C@H](C)F
Product: CC[C@]1([C@H](C)F)CO[C@@H]1O
Reaction energy: +44 ± 3 kJ/mol

Reactant: CC[C@@](C=O)(CO)[C@H](C)F
Product: C=CC(C=O)(CC)CO.F
Reaction energy: +71 ± 3 kJ/mol

Reactant: CC[C@@](C=O)(CO)[C@H](C)F
Product: C=O.CC/C(=C\O)C(C)F
Reaction energy: +110 ± 3 kJ/mol

Reactant: CC[C@@](C=O)(CO)[C@H](C)F
Product: C/C=C(\CO)C(C)F.C=O
Reaction energy: +129 ± 3 kJ/mol

Reactant: CC[C@@](C=O)(CO)[C@H](C)F
Product: CC[C@@H](COC=O)[C@H](C)F
Reaction energy: -48 ± 3 kJ/mol

---

Reactant: S[C@@H]1C=C=C2N=C[SiH2][C@H]2O1
Product: OC1[SiH2]C=NC1=C=CC=S
Reaction energy: -61 ± 3 kJ/mol

---

Reactant: CN=C=C(OC)C(C)N
Product: CC=N.CN=C=COC
Reaction energy: +99 ± 3 kJ/mol

---

Reactant: C=C=C(CC)C(=O)O
Product: C=CC1(CC)OC1=O
Reaction energy: +60 ± 1 kJ/mol

Reactant: C=C=C(CC)C(=O)O
Product: C=C.CC#CC(=O)O
Reaction energy: +128 ± 1 kJ/mol

Reactant: C=C=C(CC)C(=O)O
Product: C#CC(=C=O)CC.O
Reaction energy: +165 ± 1 kJ/mol

Reactant: C=C=C(CC)C(=O)O
Product: C=C.C=C=C=C(O)O
Reaction energy: +264 ± 1 kJ/mol

---

Reactant: CC1=C(C[SiH3])SC(Cl)C1
Product: Cc1ccsc1C[SiH3].Cl
Reaction energy: -2 ± 3 kJ/mol

Reactant: CC1=C(C[SiH3])SC(Cl)C1
Product: C[C@@H]1C[C@@H](Cl)S[C@]12C[SiH2]2
Reaction energy: +74 ± 3 kJ/mol

Reactant: CC1=C(C[SiH3])SC(Cl)C1
Product: C=C1CC(Cl)SC1=C.[SiH4]
Reaction energy: +141 ± 3 kJ/mol

Reactant: CC1=C(C[SiH3])SC(Cl)C1
Product: CC1=C(C[SiH3])[SH+]C(Cl)[CH-]1
Reaction energy: +246 ± 3 kJ/mol

Reactant: CC1=C(C[SiH3])SC(Cl)C1
Product: C/C(=C/CCl)C(=S)C[SiH3]
Reaction energy: +74 ± 3 kJ/mol

Reactant: CC1=C(C[SiH3])SC(Cl)C1
Product: CC(=C=C[SiH3])CC(S)Cl
Reaction energy: +137 ± 3 kJ/mol

---

Reactant: COC(C)(O)CBr
Product: CC(=O)CBr.CO
Reaction energy: +53 ± 2 kJ/mol

Reactant: COC(C)(O)CBr
Product: COC(C)(Br)CO
Reaction energy: +19 ± 2 kJ/mol

Reactant: COC(C)(O)CBr
Product: C=C(CBr)OC.O
Reaction energy: +75 ± 2 kJ/mol

Reactant: COC(C)(O)CBr
Product: CO/C(C)=C/Br.O
Reaction energy: +94 ± 2 kJ/mol

Reactant: COC(C)(O)CBr
Product: CO/C(C)=C\Br.O
Reaction energy: +92 ± 2 kJ/mol

Reactant: COC(C)(O)CBr
Product: C/C(O)=C/Br.CO
Reaction energy: +80 ± 2 kJ/mol

Reactant: COC(C)(O)CBr
Product: C=C(O)CBr.CO
Reaction energy: +95 ± 2 kJ/mol

Reactant: COC(C)(O)CBr
Product: CBr.COC(C)=O
Reaction energy: -12 ± 2 kJ/mol

Reactant: COC(C)(O)CBr
Product: C.COC(=O)CBr
Reaction energy: -5 ± 2 kJ/mol

---

Reactant: N=NC1=NC1=O.O=C=C1N=N1
Product: N#N.N=NC(=C=C=O)N=C=O
Reaction energy: -593 ± 3 kJ/mol

Reactant: N=NC1=NC1=O.O=C=C1N=N1
Product: N=NC12C(=O)N1C(=O)C1=NN12
Reaction energy: -108 ± 3 kJ/mol

---

Reactant: C#CC(C)=C=C(CC)CC
Product: C=C1C(C)=C1/C(=C\C)CC
Reaction energy: +5 ± 2 kJ/mol